Calculated relative energies of isomers, kcal/mol (gas phase, no zero-point energy; best shapes found; ±0.6 kcal/mol)

isomer,energy
C=C/N=C(\CC)CO,0
C=CN/C(=C/O)CC,6
CCC1(CO)CC=N1,7

isomer,energy
CC/C(C=N)=C(\C)CO,0
C=C(CO)/C(=C\N)CC,2
CC/C(C=N)=C(/C)CO,2
CC[C@]1(C=N)C[C@@H]1CO,10
CCC1=C(CO)CC1N,14
C=C(CO)C1(CN)CC1,14

isomer,energy
NC1=C=CC=CC1,0
N=C1CC2CC=C12,19
C=C(N)C1=CC=C1,22
NC1=C2C=CC2C1,27
NC1=CC2CC=C12,29
N[C@]12C[C@]13CC=C32,73

isomer,energy
C/C=[NH+]\O,0
C/C=N\[OH2+],25
CCN=[OH+],45

isomer,energy
CC1=NC(Br)(CN)SC1,0
CC(=C/S)/N=C(\Br)CN,18
CC1=N[C@](Br)(CN)[C@@H]1S,23
C/C(C=S)=N/C(Br)CN,26

isomer,energy
CC(=O)NCC(=O)Cl,0
O=C1CC(O)(Cl)CN1,1
CNC(=O)CC(=O)Cl,2
CC(O)(Cl)CN=C=O,8
OC1=NCC(O)(Cl)C1,12
C=NC(=O)CC(O)Cl,25
C=C(O)NCC(=O)Cl,26